Calculated reactions, lowest barriers found (gas phase, no zero-point energy; reactants and products apart; ±0.8 kcal/mol)

product, barrier, reaction energy (kcal/mol)

# CSC(=O)CC#N.O
CSC(O)(O)CC#N	42.8	-0.8
CSC(=O)CC(=N)O	53.9	-11.8

---

# CSC(=O)Cc1ccc(C)cc1.O
CS.Cc1ccc(CC(=O)O)cc1	41.2	-0.7
CSC(=O)CC1=CC=C(C)CC1O	69.6	18.2
CSC(=O)C[C@H]1C=CC(C)=C[C@@H]1O	73.4	20.9

---

# CSC(=O)Cc1ccccc1.O
CSC(O)(O)Cc1ccccc1	41.9	1.7
CSC(=O)CC1=CC=CCC1O	71.1	19.3
CSC(=O)CC1(O)C=CC=CC1	73.2	19.7

---

# CSC(=O)COC(F)(F)F.O
CSC(O)(O)COC(F)(F)F	41.5	-0.5
CS.O=C(O)COC(F)(F)F	41.9	-0.1
CSC(=O)CO.OC(F)(F)F	65.4	-1.1

---

# CSC(=O)CS.O
CS.O=C(O)CS	41.4	-0.4
CSC(O)(O)CS	41.6	-0.1